Easiest reactions found, calculated (gas phase, no zero-point energy; products apart; closed-shell steps only; machine-learned potential, ±0.6 kcal/mol)

Start: N#CCCC(O)C#N

| product | reaction energy (kcal/mol) | barrier (kcal/mol) |
|---|---|---|
| N#CC1CCC(=N)O1 | -2 | 64 |
| N#CCCC=O.[C-]#[NH+] | 32 | 67 |
| N#C/C=C/CC#N.O | 11 | 75 |
| N#CC(O)CC=C=N | 27 | 91 |

Start: C=C(C)[C@]1(C[SiH3])C[C@@H](O)N1

| product | reaction energy (kcal/mol) | barrier (kcal/mol) |
|---|---|---|
| C=C(C)C(N)(C[SiH3])CC=O | -8 | 41 |